Calculated reactions, lowest barriers found (gas phase, electronic energies; relative to separate molecules; machine-learned potential, ±3 kJ/mol)

reaction, reaction energy, barrier (kJ/mol)
C=COCP.O=CC1=CNC1>>O=CC1(CCOCP)C=NC1,-97,174